Calculated barriers (gas phase, electronic energies; relative to separate molecules; machine-learned potential)

reactant: CC(=C=O)[SiH2]N
product: CC#CO[SiH2]N
barrier: 42.5 ± 0.4 kcal/mol

reactant: CC(=C=O)[SiH2]N
product: C=C(C=O)[SiH2]N
barrier: 79.2 ± 0.4 kcal/mol


reactant: CC[C@]1(P)O[C@@H]1CO
product: CCC(=P)C(O)CO
barrier: 45.1 ± 0.6 kcal/mol

reactant: CC[C@]1(P)O[C@@H]1CO
product: C/C=C(\P)C(O)CO
barrier: 56.8 ± 0.6 kcal/mol

reactant: CC[C@]1(P)O[C@@H]1CO
product: CCC(P)C(=O)CO
barrier: 58.9 ± 2.1 kcal/mol

reactant: CC[C@]1(P)O[C@@H]1CO
product: CCC(O)(P)/C=C/O
barrier: 63.9 ± 0.6 kcal/mol

reactant: CC[C@]1(P)O[C@@H]1CO
product: CC/C(P)=[O+]/[CH-]CO
barrier: 74.9 ± 0.6 kcal/mol


reactant: NN=C=C(N)O.O=C1CCCO1
product: N/N=C(\C(N)=O)C1(O)CCCO1
barrier: 1.2 ± 0.8 kcal/mol

reactant: NN=C=C(N)O.O=C1CCCO1
product: NN=C=C(N)OC1(O)CCCO1
barrier: 31.8 ± 0.8 kcal/mol

reactant: NN=C=C(N)O.O=C1CCCO1
product: NN/C(OC1=CCCO1)=C(/N)O
barrier: 36.4 ± 0.8 kcal/mol

reactant: NN=C=C(N)O.O=C1CCCO1
product: NN=C=C(N)OC(=O)CCCO
barrier: 36.5 ± 0.8 kcal/mol


reactant: C=C1NC(O)O1
product: C=C=O.N=CO
barrier: 30.0 ± 0.4 kcal/mol

reactant: C=C1NC(O)O1
product: C=C(O)NC=O
barrier: 33.8 ± 0.4 kcal/mol

reactant: C=C1NC(O)O1
product: C=C=N.O=CO
barrier: 44.5 ± 0.5 kcal/mol

reactant: C=C1NC(O)O1
product: CC(=O)NC=O
barrier: 47.7 ± 0.5 kcal/mol